Calculated start, saddle point and product (gas phase, electronic energies; ±0.7 kcal/mol)

C=CN[C@](Cl)(C#N)[C@@H](C)F → C=C/N=C(\C#N)C(C)F.Cl (loss of hydrogen chloride)

Reactant (Å):
C -2.47 -1.07 -1.49
C -1.85 -0.78 -0.34
N -0.69 -0.00 -0.26
C 0.24 -0.24 0.76
Cl 1.13 -1.86 0.58
C -0.42 -0.32 2.07
N -0.93 -0.38 3.11
C 1.35 0.82 0.81
C 2.03 1.07 -0.51
F 0.77 2.00 1.24
H -3.40 -1.61 -1.48
H -2.07 -0.76 -2.45
H -2.26 -1.08 0.61
H -0.26 0.18 -1.15
H 2.07 0.51 1.58
H 1.34 1.52 -1.22
H 2.84 1.78 -0.36
H 2.44 0.15 -0.92

Transition state (Å), 28.0 kcal/mol above it:
C -2.21 -1.45 -1.46
C -1.84 -0.86 -0.32
N -0.60 -0.23 -0.23
C 0.01 0.13 0.85
Cl 1.63 -1.95 -0.17
C -0.67 -0.03 2.10
N -1.23 -0.16 3.11
C 1.31 0.91 0.87
C 1.79 1.37 -0.48
F 1.00 2.02 1.65
H -3.16 -1.95 -1.52
H -1.56 -1.47 -2.32
H -2.44 -0.84 0.58
H 0.04 -0.34 -1.03
H 2.06 0.32 1.39
H 1.02 1.95 -0.99
H 2.66 2.01 -0.33
H 2.09 0.51 -1.07

Product (Å), at 2.3 kcal/mol:
C -1.64 -2.58 -0.69
C -1.51 -1.46 0.03
N -0.28 -0.81 0.06
C -0.13 0.27 0.73
Cl 2.04 -1.56 -1.95
C -1.19 0.89 1.49
N -2.06 1.38 2.08
C 1.19 1.00 0.70
C 1.17 2.16 -0.27
F 1.44 1.48 1.98
H -2.58 -3.10 -0.73
H -0.79 -2.99 -1.23
H -2.35 -1.04 0.58
H 1.08 -1.33 -1.10
H 1.98 0.29 0.45
H 0.37 2.86 -0.02
H 2.12 2.68 -0.23
H 1.02 1.79 -1.28

Bond lengths, start to saddle to product (Å; atoms in order): N3–H14 1.01, 1.03, 1.86; C4–Cl5 1.86, 2.82, 3.90; Cl5–H14 3.01, 2.42, 1.31